Calculated reaction energies (gas phase, no zero-point energy; products apart; closed-shell steps only)

reactant: C[N:1]1NP(CN)[O:2]1
product: C/[N:1]=[NH+]/P(CN)[O-:2]
bonds: broken N1-O2
reaction energy: -27.1 ± 0.5 kcal/mol

reactant: C[N:1]1NP(CN)[O:2]1
product: C/[N:1]=[NH+]\P(CN)[O-:2]
bonds: broken N1-O2
reaction energy: -29.6 ± 0.5 kcal/mol

reactant: C[N:1]1[NH:2][P:3](CN)[O:4]1
product: C[N:1]=[O:4].NC[P:3]=[NH:2]
bonds: broken N1-N2, P3-O4
reaction energy: +15.8 ± 0.5 kcal/mol

reactant: FSO[N:2](C=[CH2:1])[O:3][CH2:4]Cl
product: Cl[CH:4]=[O:3].FSO/[N:2]=C/[CH3:1]
bonds: broken N2-O3, C4-H5; formed C1-H5
reaction energy: -39.5 ± 0.6 kcal/mol

reactant: FSO[N:2](C=[CH2:1])[O:3][CH2:4]Cl
product: Cl[CH:4]=[O:3].FSO/[N:2]=C\[CH3:1]
bonds: broken N2-O3, C4-H5; formed C1-H5
reaction energy: -38.5 ± 0.7 kcal/mol

reactant: CO[C@@H:1]1[O:2][C@@H:3](C)[C@@H:4]1O
product: CO/[CH:1]=[CH:4]\O.C[CH:3]=[O:2]
bonds: broken C1-O2, C3-C4
reaction energy: +13.9 ± 0.3 kcal/mol

reactant: CO[C@H]1[C@@H](O)[C@H:2]([CH3:3])[O:1]1
product: CO[C@@H]([C@@H](O)[CH:2]=[CH2:3])[OH:1]
bonds: broken O1-C2, C3-H4; formed O1-H4
reaction energy: -4.7 ± 0.3 kcal/mol

reactant: C[C@H]1[C@H](O)[C@H:3]([O:2][CH3:1])[O:4]1
product: C[C@@H]([C@H](O)[CH:3]=[O:2])[O:4][CH3:1]
bonds: broken C1-O2, C3-O4; formed C1-O4
reaction energy: -9.6 ± 0.3 kcal/mol

reactant: CC(C)(C[OH:1])[O:2][N:3]=O
product: CC(C)(C[O:1][N:3]=O)[OH:2]
bonds: broken O1-H4, O2-N3; formed O1-N3, O2-H4
reaction energy: -1.1 ± 0.6 kcal/mol

reactant: C[C:1](CO)([CH3:2])[O:3][N:4]=O
product: C[C:1](CO)=[O:3].O=[N:4][CH3:2]
bonds: broken C1-C2, O3-N4; formed C2-N4
reaction energy: +6.8 ± 0.6 kcal/mol

reactant: C[C:1](C)([CH2:2]O)[O:3]N=O
product: C[C:1](C)=[CH:2]O.O=N[OH:3]
bonds: broken C1-O3, C2-H4; formed O3-H4
reaction energy: +16.0 ± 0.6 kcal/mol

reactant: C[C:2](CO)([CH3:1])[O:3]N=O
product: C[C:2](CO)=[CH2:1].O=N[OH:3]
bonds: broken C1-H4, C2-O3; formed O3-H4
reaction energy: +20.4 ± 0.6 kcal/mol

reactant: C[C:1](C)(ON=O)[CH2:2][OH:3]
product: C[CH:1](C)ON=O.[CH2:2]=[O:3]
bonds: broken C1-C2, O3-H4; formed C1-H4
reaction energy: +21.0 ± 0.6 kcal/mol